Loss of hydrogen sulfide, calculated barrier (gas phase, electronic energies; closed-shell steps only; from a machine-learned potential)

(barrier; kJ/mol)
CC(C#CCCS)CN | C=CC#CC(C)CN.S | 304 ± 3
N/C=C1\CCP(O)C1S | N=CC1=CP(O)CC1.S | 208 ± 3
CC/C(=C/CS)C(O)F | C=C/C(CC)=C(/O)F.S | 250 ± 9
CCC1=CC1(S)C(C)=O | C/C=C1C=C/1C(C)=O.S | 222 ± 3
C[C@@H](S)[C@H]1COCCC1=O | C/C=C1\COCCC1=O.S | 279 ± 3
C/C=C/C(S)(CC)CO | C/C=C/C(=C/O)CC.S | 262 ± 9
O=C1C/C(=C(\O)S)C1=O | O=C=C1CC(=O)C1=O.S | 200 ± 3
N=C=C(CS)NCN | C=C(C#N)NCN.S | 186 ± 2
C[C@@H](F)[C@@](C)(S)CCON | C/C(F)=C(\C)CCON.S | 296 ± 3
N=C1C(=O)C(=O)NC1S | N=c1cnc(=O)c1=O.S | 259 ± 9
C=C1NCCNC1S | C=C1C=NCCN1.S | 146 ± 2
C=C(S)C(O)S | C=C(S)C=O.S | 190 ± 2